Computed activation energies (electronic energies, gas phase; relative to separate molecules; closed-shell steps only; machine-learned potential)

{
 "reactant": "O/C([SiH3])=C\\C1CCCO1",
 "reactions_ev": [
  {
   "product": "O=C([SiH3])/C=C\\CCCO",
   "barrier": 1.35,
   "error": 0.03
  },
  {
   "product": "O=C([SiH3])/C=C/CCCO",
   "barrier": 1.48,
   "error": 0.03
  }
 ]
}

---

{
 "reactant": "C/C=C/C(C)C(C)(C)N",
 "reactions_ev": [
  {
   "product": "C/C=C\\CC.CC(C)=N",
   "barrier": 2.44,
   "error": 0.03
  },
  {
   "product": "C=C(C)C(C)/C=C/C.N",
   "barrier": 3.17,
   "error": 0.03,
   "type": "loss of ammonia"
  },
  {
   "product": "C.C/C=C/C(C)C(C)=N",
   "barrier": 3.7,
   "error": 0.09,
   "type": "loss of methane"
  },
  {
   "product": "C/C=C/CC.CC(C)=N",
   "barrier": 4.1,
   "error": 0.03
  },
  {
   "product": "C.CC1=CC1C(C)(C)N",
   "barrier": 4.88,
   "error": 0.09,
   "type": "loss of methane"
  }
 ]
}

---

{
 "reactant": "C1=NSNC1.COC#CPC",
 "reactions_ev": [
  {
   "product": "C1CN[S+]=N1.COC#C[P-]C",
   "barrier": 1.14,
   "error": 0.09,
   "type": "hydrogen transfer between molecules"
  },
  {
   "product": "COC(=C=PC)C1CNSN1",
   "barrier": 1.15,
   "error": 0.03,
   "type": "addition"
  },
  {
   "product": "CO/C(=C\\PC)N1C=CNS1",
   "barrier": 1.8,
   "error": 0.03,
   "type": "addition"
  }
 ]
}

---

{
 "reactant": "C/C=C(/O)OC(C)(C)C",
 "reactions_ev": [
  {
   "product": "C=C(C)C.CCC(=O)O",
   "barrier": 1.54,
   "error": 0.02
  },
  {
   "product": "CC(C)(C)O.CC=C=O",
   "barrier": 1.95,
   "error": 0.02
  },
  {
   "product": "CCC(=O)OC(C)(C)C",
   "barrier": 2.03,
   "error": 0.02,
   "type": "[1,3] hydrogen shift"
  },
  {
   "product": "C=C(C)C.CC=C(O)O",
   "barrier": 2.51,
   "error": 0.02
  },
  {
   "product": "CC#COC(C)(C)C.O",
   "barrier": 3.66,
   "error": 0.02,
   "type": "loss of water"
  }
 ]
}